Lowest calculated barriers found (gas phase, electronic energies; machine-learned potential, ±1 kJ/mol)

**O=NS**

| product | reaction energy (kJ/mol) | barrier (kJ/mol) | kind |
|---|---|---|---|
| ON=S | 14 | 128 | [1,3] hydrogen shift |
| O=[NH+][S-] | 7 | 216 | [1,2] hydrogen shift |